Loss of acetaldehyde: 10 computed examples (gas phase, electronic energies; products apart; closed-shell steps only)

barrier, reaction energy in kJ/mol
C=CO[C@H](C)C[C@H]1C=C1N | C/C=C/C1C=C1N.CC=O | 206 ± 3 | 29 ± 3
CCCOC(C)(C)OCC | CC=O.CCCOC(C)C | 338 ± 2 | 57 ± 2
CC#C[C@H](C#CS)[C@H](C)O | CC=C=CC#CS.CC=O | 189 ± 3 | 60 ± 3
CSC(=S)C(=O)C(C)O | CC=O.CSC(S)=C=O | 199 ± 3 | 110 ± 3
C/C(=C\N)COC(C)S | C/C(=C\N)CS.CC=O | 236 ± 3 | 26 ± 3
CC#C[C@H](C#CS)[C@H](C)O | CC#CC=C=CS.CC=O | 178 ± 3 | 52 ± 3
C/C(=C\N)COC(C)S | C=C(C)C(N)S.CC=O | 187 ± 3 | 40 ± 3
CC(O)C(C)(C)[SiH3] | CC(C)[SiH3].CC=O | 356 ± 2 | 55 ± 2
C=CC(=C(C)C)C(C)O | CC=C=C(C)C.CC=O | 232 ± 2 | 94 ± 2
C=CC(=C(C)C)C(C)O | C=CC=C(C)C.CC=O | 338 ± 2 | 38 ± 2